Easiest reactions found, calculated (electronic energies, gas phase; reactants and products apart; closed-shell steps only; machine-learned potential)

product, barrier, reaction energy (kJ/mol)

CO[C@@H]1OP1C[C@@H](C)O
CO[C@H](O)P1C[C@@H](C)O1	156 ± 3	-35 ± 3
COP(C=O)CC(C)O	223 ± 3	-56 ± 3
COCOP1CC(C)O1	228 ± 3	-92 ± 3
CO[C@H](O)/P=C/[C@@H](C)O	245 ± 3	40 ± 3
C=CCP1OC1OC.O	303 ± 3	66 ± 3
CC=O.COC1OP1C	374 ± 3	53 ± 3
C.COC1OP1CC=O	376 ± 3	54 ± 3

* * *

C[Si@@H]1CCON[C@@H]1N
[CH]NOCC[SiH](C)N	184 ± 2	109 ± 2
C[SiH](CCO)C(=N)N	232 ± 9	-157 ± 2
C[Si@@H]1CCO[N-][C@@H]1[NH3+]	250 ± 2	230 ± 2
C[Si-]1CCONC1[NH3+]	315 ± 2	231 ± 2
C[SiH2]CCONC=N	342 ± 2	58 ± 2

* * *

CB/N=C(/F)Cl.FC1=C(S)C1
CB(/N=C(/F)Cl)[C@@]1(S)C[C@@H]1F	25 ± 3	-260 ± 3
CBN[C@@](F)(Cl)[C@@]1(F)C=C1S	117 ± 3	-184 ± 3
CB(/N=C(/F)Cl)/C(F)=C(\C)S	128 ± 3	-319 ± 3

* * *

C=COCC1(C)CCCOC1
C=CCC(C)(CO)COC=C	365 ± 2	54 ± 2
C[C@@H]1OC[C@]2(C)COCC[C@H]12	409 ± 2	-69 ± 2
C=C.CC1(C=O)CCCOC1	438 ± 2	45 ± 2

* * *

CC(N=O)NN.FC1(S)CS1
C[C@@H](N=O)N(N)[C@](F)(S)CS	147 ± 3	-97 ± 3
C/C(=N\O)NN.FC(=S)CS	164 ± 3	-129 ± 3

* * *

N[Si]12CCN(CO1)C2
CCN1CO[Si](=N)C1	308 ± 2	141 ± 2
N[Si]1=CCN(CO)C1	309 ± 2	278 ± 2
CN1CC[Si](=N)OC1	312 ± 2	119 ± 2
CN1CC=[Si](N)OC1	355 ± 2	144 ± 2